Loss of hydrogen sulfide, calculated (gas phase, electronic energies; closed-shell steps only; machine-learned potential, ±3 kJ/mol)

barrier in kJ/mol
NCC(O)/C(N)=C(\Cl)SS | N=C(C(=S)Cl)C(O)CN.S | 162
C/C(=C/CF)C(C)(S)S | CC(=S)/C(C)=C\CF.S | 191
C=C(C)[C@@H](C)[C@](C)(O)S | C=C(C)C(C)C(C)=O.S | 192
CON[C@@]1([C@@H](O)S)C[C@H]1C | CON[C@@]1(C=O)C[C@H]1C.S | 195
CCCC(C=N)C(=N)S | CCCC(C#N)C=N.S | 230
C=C(C)[C@@H](C)[C@](C)(O)S | C=C(C)/C(C)=C(\C)O.S | 234
C=C(C)C(C)(O)C1=C(SS)C1 | C=C(C)C(C)(O)C1=CC1=S.S | 237
NCC(O)/C(N)=C(\Cl)SS | NC/C(O)=C(\N)C(=S)Cl.S | 239
CS[C@@](C)([SiH3])[C@@H](C)S | C=CC(C)([SiH3])SC.S | 269
C=CC[C@@](C)(S)[C@H](C)O | C=C/C=C(/C)C(C)O.S | 280
CC(O)(O)[C@@H]1O[C@@]1(C)S | C=C1OC1C(C)(O)O.S | 304
OCC(Cl)CS | C=C(Cl)CO.S | 339